Isomers by computed energy, kcal/mol (gas phase, no zero-point energy; best shapes found; ±0.8 kcal/mol)

isomer,energy
CC/C=C1/CCC(CC#N)C1=O,0.0
C/C=C/[C@H]1CC[C@@H](CC#N)C1=O,2.6
N#CC[C@@H]1CC[C@H](C2CC2)C1=O,9.7